Isomers, calculated energies in kcal/mol (electronic energies, gas phase; best shapes found; ±0.6 kcal/mol)

isomer,energy
CCC1CCN=C1OC,0.0
C=NC(=O)C(C)(C)CC,2.8
C=C(CC)/C(=N\C)OC,20.6
CCC1(C)CN=C1OC,21.0
C=N/C(OC)=C(\C)CC,28.9
C/N=C(\OC)C1(C)CC1,31.2

isomer,energy
FC=C=C1CC=C1Cl,0.0
FC=C=C1C=CC1Cl,1.4
C=C(C#CF)/C=C/Cl,4.0
C=C/C(C#CF)=C/Cl,4.0
FC#C[C@]12C[C@H]1[C@@H]2Cl,29.6
F/C=C1/[C@@]23C[C@@]12[C@H]3Cl,30.4

isomer,energy
CC/C=C\P(C)(=NC)OC,0.0
CC/C=C\P(C)N(C)CO,7.9
CCCC1CON(C)P1C,28.6
CC/C=C\P(C)N(C)OC,48.2

isomer,energy
CN1CCC=NC1=O,0.0
C/N=C1/CCC(=N)O1,3.3
C/N=C1/CCC=NO1,44.4
CNC1=CCC=NO1,50.1

isomer,energy
C=C(OC=O)C(=O)SC,0.0
CSC1(O)C=C1OC=O,51.7
CSC1C(O)=C1OC=O,54.1

isomer,energy
C[C@H]1[C@@H](C)CCO[C@H]1C,0.0
C[C@H]1[C@H](C)CCO[C@H]1C,1.1
C/C=C(/C)C(C)CCO,13.9